Isomers by computed energy, kcal/mol (gas phase, no zero-point energy; best shapes found; machine-learned potential, ±0.3 kcal/mol)

C[C@@H]1CC[C@H](C=O)C1 < CC1(C)CCC=CO1 < C=C(C)CCCC=O < CC1CCC=COC1 < C=C1CCCCOC1 < C=C(C)CC/C=C/O
0.0, 5.3, 14.5, 16.0, 18.3, 23.6

---

CC[C@@H]1C[C@@H](O)CN1C < CN(C)[C@@H]1CC[C@H](O)C1 < CC(CCC=O)N(C)C < CCC(CC=O)N(C)C < CCC(/C=C/O)N(C)C
0.0, 4.6, 9.6, 11.2, 19.5